Calculated reactions, lowest barriers found (electronic energies, gas phase; relative to separate molecules; products apart, ions in contact; closed-shell steps only; from a machine-learned potential)

reaction, barrier, reaction energy (kJ/mol)
C=NC/[NH+]=C(/C)OCOC>>C=NC[O+](COC)C(C)=N,259 ± 3,175 ± 3
C=NC/[NH+]=C(/C)OCOC>>C=O.C=[N+](C)CNC(C)=O,270 ± 3,-42 ± 3
C=NC/[NH+]=C(/C)OCOC>>C=NC/[NH+]=C(/C)CO.C=O,509 ± 9,40 ± 3
CBC.N#CCCS(=O)(=O)Cl>>CB(C)O[SH](=O)(Cl)CCC#N,71 ± 3,16 ± 3
CBC.N#CCCS(=O)(=O)Cl>>CBN=C(C)CCS(=O)(=O)Cl,109 ± 3,-140 ± 3
CBC.N#CCCS(=O)(=O)Cl>>CB(C)C(=N)CCS(=O)(=O)Cl,122 ± 3,-66 ± 3
CBC.N#CCCS(=O)(=O)Cl>>CB(C)OS(=O)CCC#N.Cl,139 ± 3,-174 ± 3
CBC.N#CCCS(=O)(=O)Cl>>C[B-]1(C)OS1(=[OH+])(Cl)CCC#N,268 ± 3,102 ± 3
C[C@@H]1CCC=C[C@H](O)N1C>>CC1CC=CC=CN1C.O,215 ± 3,24 ± 3
C[C@@H]1CCC=C[C@H](O)N1C>>C=CCC/C=C\C(O)NC,300 ± 3,63 ± 3
C[C@@H]1CCC=C[C@H](O)N1C>>C[C-]1CCC=CC(O)[NH+]1C,346 ± 3,259 ± 3
C[C@@H]1CCC=C[C@H](O)N1C>>CCCC/C=C\C(O)=N/C,364 ± 9,-13 ± 3
CN(CCC#N)C(=O)CC1CC1>>C=CCCC(=O)N(C)CCC#N,296 ± 4,-24 ± 4
CN(CCC#N)C(=O)CC1CC1>>C=C(C)CC(=O)N(C)CCC#N,310 ± 9,-31 ± 4
CSCC(=O)N(C)CCCl>>CS/C=C(/O)N(C)CCCl,252 ± 3,99 ± 3
CSCC(=O)N(C)CCCl>>C=CN(C)C(=O)CSC.Cl,285 ± 3,64 ± 3
C/N=C/C(=S)CSN>>CN/C=C1/CSNS1,160 ± 3,16 ± 2
C/N=C/C(=S)CSN>>C/N=C/C1(S)CSN1,171 ± 2,57 ± 2
C/N=C/C(=S)CSN>>C/N=C/C(=S)C=S.N,187 ± 2,69 ± 2
C/N=C/C(=S)CSN>>C/N=C/C([S-])C[S+]=N,231 ± 9,184 ± 9
C/N=C/C(=S)CSN>>CN=C=C(S)CSN,279 ± 9,57 ± 2
C[C@@]1(C(=O)F)[C@H](Br)[C@@H]1F>>C/C(C(=O)F)=C(\F)CBr,244 ± 3,-81 ± 3
C[C@@]1(C(=O)F)[C@H](Br)[C@@H]1F>>C/C(C(=O)F)=C(\Br)CF,248 ± 3,-55 ± 3
C[C@@]1(C(=O)F)[C@H](Br)[C@@H]1F>>C[C@]1(F)C(=O)[C@@H](F)[C@H]1Br,355 ± 3,34 ± 3
C[C@@]1(C(=O)F)[C@H](Br)[C@@H]1F>>C[C@@]1(F)[C@H](Br)[C@@H]1F.[C-]#[O+],406 ± 3,83 ± 3
CC(C)CS(=O)(=O)Cl.CNC>>CC(C)CS(=O)(=O)[NH+](C)C.[Cl-],103 ± 3,38 ± 3